[1,2] hydrogen shift: 8 computed examples (gas phase, electronic energies; closed-shell steps only; machine-learned potential, ±0.5 kcal/mol)

barrier, reaction energy in kcal/mol
C=CC(C#CN(C)C=O)CC → C=C/C(=C\[C]N(C)C=O)CC: 60, 16
CC1=CN(C)C1C → C[C-]1C(C)C=[N+]1C: 55, 31
O=CCC1=CNC1 → [O-]C/C=C1\C=[NH+]C1: 53, 50
CC1(C)OC1C=O → CC1(C)[OH+]/C1=C/[O-]: 68, 57
CC(=O)N(S)C=S → CC(=O)[NH+]([S-])C=S: 55, 31
CN/C=C(\C)[SiH2]C=S → C/[NH+]=C/C(C)/[SiH]=C/[S-]: 64, 15
CC(=O)C1(C)[BH2-][S+]=N1 → CC(=O)C1(C)[BH-]=[SH]#[N+]1: 29, 29
C=NC#CCC=O → C=[N+]=C=C/C=C/[O-]: 61, 5